Computed reactions and their energies (electronic energies, gas phase; reactants and products apart; closed-shell steps only; ±0.02 eV)

BO.FC(F)(F)CCl
- OBC(Cl)C(F)(F)F.[H][H]: reaction energy 0.04 eV
- [OH2+][BH2-]C(Cl)C(F)(F)F: reaction energy 0.41 eV
- FC(F)CCl.OBF: reaction energy -1.91 eV
- FC(F)(F)C[OH+][BH2-]Cl: reaction energy 0.06 eV
- CC(F)(F)F.OBCl: reaction energy -1.93 eV
- BOC(F)(F)CCl.F: reaction energy 0.05 eV
NC1CCCC1(F)F
- F.NC1=C(F)CCC1: reaction energy 0.80 eV
- F.NC1CCC=C1F: reaction energy 0.99 eV
- FC1(F)C=CCC1.N: reaction energy 0.65 eV
- N[C@@]1(F)CCC[C@@H]1F: reaction energy 0.04 eV
- C=CCC(F)(F)[CH-][NH3+]: reaction energy 3.07 eV
- CCCC(F)(F)C=N: reaction energy 0.64 eV
- N=CCCCC(F)F: reaction energy 0.64 eV